Isomers, calculated energies in eV (electronic energies, gas phase; best shapes found; ±0.03 eV)

C=C(Cl)C(C)(C)CC(=O)F  0.00
CC1(C)C=C(Cl)OC1(C)F  0.27
C=C(F)C(C)(C)CC(=O)Cl  0.29
CC1(C)[C@@H](C(=O)Cl)[C@@]1(C)F  0.55
C=C(F)C(C)(C)/C=C(\O)Cl  1.10

C/C([SiH3])=C1/NCC=C1N  0.00
C=C[C@@](N)(C#N)[C@H](C)[SiH3]  0.15
C=C[C@@]1(N)C(=N)[C@@]1(C)[SiH3]  1.58
C=CC(N)(C=N)C(C)=[SiH2]  1.76